Loss of hydrogen sulfide, calculated (gas phase, electronic energies; products apart; closed-shell steps only)

(barrier, reaction energy; kJ/mol)
CCNC(O)S | CCNC=O.S | 96 ± 2 | -25 ± 2
CCNC(O)S | CC/N=C\O.S | 144 ± 2 | +39 ± 2
O[C@@]1(S)SCC[C@H]1Cl | O=C1SCCC1Cl.S | 160 ± 2 | +8 ± 2
C/C(=C/C(C)(C)S)CO | C=C(C=C(C)C)CO.S | 243 ± 9 | +73 ± 3
CNCC(C)(S)Br | C=C(Br)CNC.S | 284 ± 2 | +98 ± 2
C[C@@H](S)[C@@H](C)O[C@@H](S)CP | C=C[C@@H](C)O[C@@H](S)CP.S | 302 ± 3 | +93 ± 3